Calculated reactions, lowest barriers found (gas phase, no zero-point energy; reactants and products apart; machine-learned potential)

reaction, barrier, reaction energy (kJ/mol)
C=C(C)C1=CC(=O)NC1=O.N>>C/C(CN)=C1/CC(=O)NC1=O,133 ± 3,-52 ± 3
C=C(C)C1=CC(=O)NC1=O.N>>C=C(C)C1(N)CC(=O)NC1=O,186 ± 3,-47 ± 3
C=C(C)C1=CC(=O)NC1=O.N>>C=C(C)C1=C(O)NC(=O)C1N,315 ± 3,35 ± 3
C1CSP1.CNN=C=N>>CN/N=C/NP1CCS1,107 ± 9,-159 ± 3
C1CSP1.CNN=C=N>>CNN(C=N)P1CCS1,137 ± 3,-148 ± 3
C#CN(S)[C@H]1C[C@@H]1C>>C=C=[N+]([S-])[C@H]1C[C@@H]1C,178 ± 2,2 ± 2
C#CN(S)[C@H]1C[C@@H]1C>>C=CC(C)C=C=NS,242 ± 3,-110 ± 2
C#CN(S)[C@H]1C[C@@H]1C>>C=C=NS.CC1=CC1,254 ± 2,113 ± 2
C#CN(S)[C@H]1C[C@@H]1C>>C[C@]12C[C]N(S)[C@H]1C2,263 ± 2,-18 ± 2
C=C(S[SiH2]C)C(C)Cl>>C[SiH2]CC(=S)C(C)Cl,174 ± 2,41 ± 2
C=C(S[SiH2]C)C(C)Cl>>C=CC(=C)S[SiH2]C.Cl,237 ± 2,74 ± 2
C=C(S[SiH2]C)C(C)Cl>>C[C@H](Cl)[C@@]1(C)S[Si@@H]1C,274 ± 2,-29 ± 2
C=C(S[SiH2]C)C(C)Cl>>C=C(CC)S[SiH](C)Cl,284 ± 2,-163 ± 2
C=C(S[SiH2]C)C(C)Cl>>C=CC(C)Cl.C[SiH]=S,307 ± 3,65 ± 2
C=C(S[SiH2]C)C(C)Cl>>C=C1S[Si@H](C)C[C@@H]1Cl.[H][H],321 ± 2,35 ± 2
C=C(S[SiH2]C)C(C)Cl>>C#CC(C)Cl.C[SiH2]S,362 ± 3,156 ± 2
O=N[C@](O)(F)[C@@H]1BN1>>O=N/C(O)=C\NBF,103 ± 2,-304 ± 2
O=N[C@](O)(F)[C@@H]1BN1>>F.O=NC(=O)C1BN1,187 ± 2,45 ± 9
C=CC(=C)C.O=C1C=C(CCl)C(=O)N1>>CC1=CC[C@H]2C(=O)NC(=O)[C@@]2(CCl)C1,59 ± 4,-196 ± 4
C=CC(=C)C.O=C1C=C(CCl)C(=O)N1>>CC1=CCC2(C=C(CCl)C(=O)N2)OC1,155 ± 4,-55 ± 4
C=CC(=C)C.O=C1C=C(CCl)C(=O)N1>>CC1=CCC2(NC(=O)C=C2CCl)OC1,158 ± 4,-56 ± 4
C=CC(=C)C.O=C1C=C(CCl)C(=O)N1>>C=CC(C)(C)N1C(=O)C=C(CCl)C1=O,186 ± 4,-60 ± 4